Calculated reaction path (electronic energies, gas phase; machine-learned potential, ±0.7 kcal/mol)

CC1=C(C)C(O)=C(N)NC1 → CC1=C(O)C(N)=NCC1C ([1,5] hydrogen shift)

Reactant (Å):
C 0.86 0.39 -2.48
C 0.20 0.08 -1.17
C 0.41 0.70 0.01
C 1.35 1.84 0.24
C -0.31 0.19 1.18
O -0.24 0.88 2.39
C -0.81 -1.06 1.20
N -1.13 -1.76 2.36
N -0.89 -1.81 0.02
C -0.86 -0.99 -1.19
H 0.11 0.68 -3.23
H 1.37 -0.49 -2.87
H 1.58 1.19 -2.41
H 0.81 2.75 0.50
H 2.02 1.62 1.07
H 1.95 2.06 -0.64
H -0.52 1.78 2.25
H -1.12 -1.17 3.18
H -1.99 -2.28 2.27
H -0.22 -2.57 0.02
H -0.73 -1.66 -2.04
H -1.85 -0.53 -1.29

Transition state (Å), 41.7 kcal/mol above it:
C 0.96 0.19 -2.37
C 0.23 -0.17 -1.11
C 0.27 0.65 0.06
C 1.17 1.84 0.19
C -0.49 0.23 1.14
O -0.53 0.89 2.36
C -0.87 -1.12 1.15
N -0.96 -1.80 2.34
N -0.82 -1.83 0.00
C -1.05 -0.95 -1.17
H 0.50 1.05 -2.87
H 0.94 -0.64 -3.06
H 2.01 0.44 -2.18
H 0.60 2.77 0.06
H 1.64 1.88 1.18
H 1.95 1.84 -0.56
H -0.38 1.83 2.21
H -1.04 -1.23 3.16
H -1.54 -2.62 2.32
H 0.45 -1.49 -0.41
H -1.12 -1.57 -2.05
H -1.96 -0.34 -1.05

Product (Å), at -10.8 kcal/mol:
C 0.54 0.50 -2.36
C 0.41 -0.32 -1.08
C 0.43 0.53 0.17
C 1.27 1.77 0.20
C -0.23 0.05 1.24
O -0.30 0.65 2.47
C -0.91 -1.26 1.18
N -1.16 -1.85 2.40
N -1.21 -1.85 0.09
C -0.88 -1.13 -1.13
H -0.27 1.22 -2.44
H 0.49 -0.16 -3.23
H 1.48 1.04 -2.41
H 0.87 2.54 -0.47
H 1.36 2.21 1.19
H 2.28 1.54 -0.14
H 0.15 1.49 2.45
H -1.24 -1.23 3.18
H -1.82 -2.60 2.36
H 1.25 -1.02 -1.03
H -0.84 -1.84 -1.95
H -1.71 -0.44 -1.35

Bond lengths, start to saddle to product (Å; atoms in order): N9-H20 1.01, 1.37, 2.83; C2-H20 2.94, 1.51, 1.10


C=C/C=C(/C)N(F)CCl → C=C/C=C(C)\N=C\Cl.F (loss of hydrogen fluoride)

Reactant (Å):
C -2.67 -0.45 0.11
C -1.95 0.00 1.14
C -0.50 -0.08 1.29
C 0.52 0.22 0.47
C 1.95 -0.07 0.84
N 0.47 0.92 -0.77
F -0.85 1.26 -1.11
C 1.05 0.30 -1.91
Cl 0.42 -1.35 -2.27
H -3.75 -0.40 0.12
H -2.19 -0.89 -0.76
H -2.48 0.39 2.00
H -0.17 -0.45 2.25
H 2.58 0.81 0.72
H 1.99 -0.39 1.88
H 2.36 -0.88 0.23
H 0.84 0.91 -2.78
H 2.11 0.20 -1.75

Transition state (Å), 33.6 kcal/mol above it:
C -2.19 -1.43 2.12
C -1.16 -1.18 1.29
C -0.97 0.12 0.75
C 0.06 0.48 -0.12
C 0.10 1.81 -0.80
N 0.99 -0.47 -0.29
F 0.23 -0.85 -2.34
C 2.14 -0.16 -1.02
Cl 3.47 -1.25 -0.66
H -2.88 -0.65 2.41
H -2.36 -2.42 2.51
H -0.46 -1.95 0.99
H -1.69 0.88 1.01
H -0.78 2.40 -0.54
H 0.99 2.37 -0.52
H 0.12 1.64 -1.87
H 1.68 -0.39 -2.05
H 2.48 0.87 -0.95

Product (Å), at -53.0 kcal/mol:
C -2.72 -1.22 1.15
C -1.50 -1.01 0.62
C -1.02 0.32 0.35
C 0.20 0.69 -0.11
C 0.56 2.13 -0.31
N 1.16 -0.31 -0.39
F 0.68 -2.90 -0.96
C 2.35 0.03 -0.63
Cl 3.55 -1.14 -0.99
H -3.37 -0.39 1.37
H -3.08 -2.21 1.36
H -0.86 -1.86 0.41
H -1.71 1.13 0.55
H -0.32 2.75 -0.14
H 1.34 2.45 0.37
H 0.91 2.31 -1.33
H 0.85 -2.00 -0.74
H 2.73 1.05 -0.64

Changing bonds at start, saddle and product (Å; atoms numbered as listed): N6-F7 1.40, 2.23, 2.69; C8-H17 1.08, 1.15, 2.53; F7-H17 2.39, 1.56, 0.94